Loss of formaldehyde, calculated reaction energy (gas phase, electronic energies; products apart; closed-shell steps only; ±0.6 kcal/mol)

reaction energy in kcal/mol
C=CC(OC)OC#N | C/C=C\OC#N.C=O | 15.4
OCN1CC[SiH]1C#CF | C=O.FC#C[SiH]1CCN1 | 19.5
C=NCCOC(C)OC | C=NCCOCC.C=O | 17.9
COC(C)C#COCO | C=O.COC(C)C#CO | 16.9
C=C(F)C(C)(CC)CO | C=O.CC/C(C)=C(/C)F | 16.8
CON1ON1/C=N/N | C=O.N/N=C/N1NO1 | -11.1